Computed activation energies (gas phase, electronic energies; closed-shell steps only; machine-learned potential)

{"reactant": "COC(C)(CON)C(C)=O", "reactions_kcal_mol": [{"product": "CO[C@]1(C)CON[C@@]1(C)O", "barrier": 31.7, "error": 0.7}, {"product": "C/C(O)=C(\\C)CON.C=O", "barrier": 60.2, "error": 0.7, "type": "loss of formaldehyde"}, {"product": "C=C(O)C(C)(CON)OC", "barrier": 74.8, "error": 0.7, "type": "[1,3] hydrogen shift"}]}

{"reactant": "CCN1CC(N)N1CO", "reactions_kcal_mol": [{"product": "CCNCC(N)/N=C\\O", "barrier": 43.9, "error": 2.1}, {"product": "C=NCC.N/C=N/CO", "barrier": 48.7, "error": 2.1, "type": "retro-[2+2] cycloaddition"}, {"product": "CCN(CC=N)NCO", "barrier": 57.1, "error": 0.6}, {"product": "CCNCC(N)/N=C/O", "barrier": 73.4, "error": 0.6}, {"product": "C=O.CCN1CC(N)N1", "barrier": 76.2, "error": 0.6, "type": "loss of formaldehyde"}]}

{"reactant": "CC(C)=C=CN/C=C(/C)N", "reactions_kcal_mol": [{"product": "C#CC(C)(C)C(C)(N)C=N", "barrier": 39.4, "error": 0.7, "type": "[3,3] sigmatropic shift"}]}

{"reactant": "CO/C(C)=C\\CS", "reactions_kcal_mol": [{"product": "C=CC(=C)OC.S", "barrier": 57.7, "error": 0.6, "type": "loss of hydrogen sulfide"}, {"product": "CO[C@H](C)[C@@H]1CS1", "barrier": 63.7, "error": 0.5}, {"product": "CC(=O)C(C)CS", "barrier": 76.1, "error": 0.5, "type": "[1,3] shift of a group"}, {"product": "C=C=CCS.CO", "barrier": 81.1, "error": 0.5, "type": "loss of methanol"}]}

{"reactant": "N=C([O-])COc1ccccc1", "reactions_kcal_mol": [{"product": "O=C1COC2(C=C[CH-]C=C2)N1", "barrier": 21.6, "error": 0.8, "type": "ring closure (ring of 5)"}, {"product": "NC(=O)COc1[c-]cccc1", "barrier": 23.3, "error": 0.8, "type": "hydrogen shift"}, {"product": "O=C1COC2=C[CH-]C=CC2N1", "barrier": 31.3, "error": 0.8, "type": "ring closure (ring of 6)"}, {"product": "Oc1ccccc1.[O-]C1=NC1", "barrier": 44.9, "error": 0.8}, {"product": "N/C([O-])=C/Oc1ccccc1", "barrier": 51.8, "error": 0.8, "type": "[1,3] hydrogen shift"}, {"product": "C=C([O-])NC1C=CC=CC1=O", "barrier": 53.6, "error": 0.8, "type": "[3,3] sigmatropic shift"}, {"product": "O=C1COC2=CC(C=C[CH-]2)N1", "barrier": 58.1, "error": 0.8, "type": "ring closure (ring of 7)"}, {"product": "C=C1N[C@]2([O-])C=CC=C[C@@H]2O1", "barrier": 65.7, "error": 2.2}]}

{"reactant": "C[C@H]1C[C@](Br)(C(=O)F)O1", "reactions_kcal_mol": [{"product": "Br.CC1C=C(C(=O)F)O1", "barrier": 45.4, "error": 0.6, "type": "loss of hydrogen bromide"}, {"product": "Br.C=CCC(=O)C(=O)F", "barrier": 46.9, "error": 0.6, "type": "loss of hydrogen bromide"}, {"product": "C=CC.O=C(F)C(=O)Br", "barrier": 50.4, "error": 0.7, "type": "retro-[2+2] cycloaddition"}, {"product": "C=C(Br)C(=O)F.CC=O", "barrier": 59.4, "error": 2.1, "type": "retro-[2+2] cycloaddition"}, {"product": "CC1C=C(Br)O1.F.[C-]#[O+]", "barrier": 73.9, "error": 0.6}]}

{"reactant": "CCOC(C)C(N)=C=O", "reactions_kcal_mol": [{"product": "C/C=C(\\N)C=O.CC=O", "barrier": 46.7, "error": 0.7, "type": "loss of acetaldehyde"}, {"product": "C/C=C(/N)C=O.CC=O", "barrier": 47.1, "error": 0.7, "type": "loss of acetaldehyde"}, {"product": "CCOC(C)=C=C=O.N", "barrier": 70.9, "error": 0.6, "type": "loss of ammonia"}, {"product": "CCOC(C)C=N.[C-]#[O+]", "barrier": 75.0, "error": 0.7, "type": "loss of carbon monoxide"}, {"product": "C/C=C(\\N)C(C)=O.C=O", "barrier": 83.6, "error": 0.6, "type": "loss of formaldehyde"}]}

{"reactant": "CPC[C@H](P)[C@H](C)N", "reactions_kcal_mol": [{"product": "C.CPCC(P)C=N", "barrier": 84.7, "error": 2.1, "type": "loss of methane"}, {"product": "CC(N)C=P.CPC", "barrier": 85.8, "error": 0.6}, {"product": "CC=N.CPCCP", "barrier": 96.6, "error": 0.6}]}